Easiest computed reactions found for c1cc(C2CS2)ccn1, by partner (electronic energies, gas phase; relative to separate molecules; closed-shell steps only; ±0.8 kcal/mol)

- hydrazine → NNCC(S)c1ccncc1 (barrier 44 kcal/mol, reaction energy -14 kcal/mol)
- silane → [SiH3][C@@H]1C=NCC=C1[C@@H]1CS1 (barrier 43 kcal/mol, reaction energy 2 kcal/mol)
- borane → B[C@@H]1C=NCC=C1[C@@H]1CS1 (barrier 29 kcal/mol, reaction energy 0 kcal/mol)
- methyl vinyl ether → CO[C@@H]1C[C@H]2C=N[C@@H]1C=C2[C@@H]1CS1 (barrier 36 kcal/mol, reaction energy -3 kcal/mol)
- nitrone → CN(O)Cc1cc(C2CS2)ccn1 (barrier 36 kcal/mol, reaction energy -24 kcal/mol)
- ozone → C1=C[C@@]2([C@H]3CS3)OOO[C@H]2C=N1 (barrier 12 kcal/mol, reaction energy -21 kcal/mol)